Calculated reaction path (electronic energies, gas phase; ±0.6 kcal/mol)

CC[C@](N)(P)O[C@H](C)S → CC=S.CCC(N)(O)P

Start (Å)
C -2.152 -1.504 1.343
C -1.403 -0.711 0.279
C -0.203 0.079 0.796
N 0.729 -0.816 1.426
P -0.721 1.311 2.112
O 0.385 0.876 -0.259
C 0.911 0.205 -1.377
C 2.200 0.902 -1.762
S -0.248 0.130 -2.789
H -1.497 -2.215 1.840
H -2.568 -0.849 2.107
H -2.974 -2.053 0.885
H -2.070 -0.013 -0.227
H -1.045 -1.397 -0.493
H 0.925 -1.635 0.865
H 1.596 -0.350 1.654
H -1.104 2.325 1.207
H 0.580 1.836 2.278
H 1.110 -0.846 -1.150
H 2.893 0.874 -0.923
H 2.653 0.423 -2.627
H 1.993 1.944 -2.001
H -0.175 1.435 -3.077

Saddle point (Å), 36.4 kcal/mol above the start
C -2.098 -1.448 1.349
C -1.419 -0.686 0.219
C -0.292 0.231 0.685
N 0.692 -0.480 1.415
P -0.942 1.615 1.765
O 0.314 0.896 -0.518
C 0.985 0.030 -1.596
C 2.431 0.439 -1.677
S -0.091 0.497 -2.948
H -1.394 -2.095 1.868
H -2.533 -0.772 2.083
H -2.897 -2.065 0.944
H -2.144 -0.080 -0.326
H -1.014 -1.387 -0.513
H 0.998 -1.324 0.951
H 1.489 0.090 1.662
H -1.410 2.410 0.696
H 0.298 2.290 1.838
H 0.870 -1.006 -1.281
H 2.957 0.227 -0.745
H 2.905 -0.117 -2.483
H 2.499 1.500 -1.904
H -0.393 1.187 -1.378

Product (Å), 9.2 kcal/mol from the start
C -2.130 -1.459 1.473
C -1.093 -0.832 0.551
C -0.180 0.205 1.203
N 0.548 -0.398 2.283
P -1.184 1.617 1.939
O 0.763 0.669 0.224
C 0.878 -0.058 -2.779
C 2.237 0.550 -2.786
S -0.485 0.664 -3.271
H -1.653 -1.916 2.336
H -2.838 -0.717 1.839
H -2.692 -2.223 0.940
H -1.581 -0.366 -0.310
H -0.434 -1.605 0.145
H 1.055 -1.205 1.936
H 1.233 0.252 2.645
H -1.428 2.257 0.700
H -0.052 2.416 2.218
H 0.825 -1.071 -2.386
H 2.603 0.594 -1.759
H 2.923 -0.090 -3.343
H 2.223 1.545 -3.220
H 0.274 1.121 -0.471

Bond lengths, start to saddle to product (Å; atoms in order): O6–C7 1.41, 1.54, 3.09; S9–H23 1.34, 1.74, 2.94; O6–H23 2.93, 1.15, 0.96